Computed reactions, easiest found (gas phase, no zero-point energy; reactants and products apart; closed-shell steps only; ±3 kJ/mol)

# OC1CCC(CBr)=N1
→ N=C(CBr)CCC=O: energy change 35 kJ/mol   barrier 216 kJ/mol
→ BrCC1=CCC=N1.O: energy change 64 kJ/mol   barrier 257 kJ/mol
→ OC1CC/C(=C\Br)N1: energy change 24 kJ/mol   barrier 290 kJ/mol
→ BrCC1=NC=CC1.O: energy change 60 kJ/mol   barrier 299 kJ/mol
→ Br/C=C1/CCC=N1.O: energy change 78 kJ/mol   barrier 328 kJ/mol
→ CC/C(CBr)=N\C=O: energy change 28 kJ/mol   barrier 348 kJ/mol

---

# CC[C@@](C)(F)[C@@H](C)NO
→ CC/C(C)=C(\C)NO.F: energy change 68 kJ/mol   barrier 255 kJ/mol
→ CCC(C)(F)C(C)=N.O: energy change -120 kJ/mol   barrier 259 kJ/mol
→ C/C=C(/C)C(C)NO.F: energy change 72 kJ/mol   barrier 260 kJ/mol
→ CC[C@@](C)(F)[C@@H](C)[NH2+][O-]: energy change 83 kJ/mol   barrier 270 kJ/mol
→ C=C(CC)C(C)NO.F: energy change 76 kJ/mol   barrier 274 kJ/mol

---

# CN(O)SC=N.N=CCN(O)Br
→ CN(O)S/C=N\C(N)CN(O)Br: energy change -71 kJ/mol   barrier 170 kJ/mol